Calculated reactions, lowest barriers found (gas phase, electronic energies; products apart)

reactant: CO/C=N/S
product: CO/C=[NH+]/[S-]
reaction energy: 12.7 ± 0.3 kcal/mol
barrier: 49.9 ± 0.4 kcal/mol

reactant: CO/C=N/S
product: CN(S)C=O
reaction energy: -16.4 ± 0.3 kcal/mol
barrier: 53.2 ± 0.4 kcal/mol

reactant: CO/C=N/S
product: COCN=S
reaction energy: 26.8 ± 2.0 kcal/mol
barrier: 72.6 ± 2.0 kcal/mol

reactant: CO/C=N/S
product: C=O.[CH]NS
reaction energy: 63.1 ± 0.3 kcal/mol
barrier: 92.4 ± 0.4 kcal/mol